Computed reactions, easiest found (gas phase, no zero-point energy; products apart; closed-shell steps only)

Reactions of O=C=C1OCC=NS1

| product | barrier (kJ/mol) | reaction energy (kJ/mol) | kind |
|---|---|---|---|
| C=CN1SC(=O)C1=O | 134 ± 2 | -113 ± 2 | [3,3] sigmatropic shift |

* * *

Reactions of CN(S)C([SiH3])=C=C=CS

| product | barrier (kJ/mol) | reaction energy (kJ/mol) | kind |
|---|---|---|---|
| CN([S-])C([SiH3])=C=CC=[SH+] | 124 ± 3 | +50 ± 9 | [1,5] hydrogen shift |
| C=NS.[SiH3]C#C/C=C\S | 190 ± 3 | +4 ± 3 |  |

* * *

Reactions of CC1(Br)CC=C1O

| product | barrier (kJ/mol) | reaction energy (kJ/mol) | kind |
|---|---|---|---|
| C=C/C(O)=C(\C)Br | 150 ± 2 | -32 ± 2 | ring opening |
| Br.CC1=CC=C1O | 264 ± 9 | +238 ± 2 | loss of hydrogen bromide |
| CC1(Br)CCC1=O | 287 ± 2 | -52 ± 2 |  |
| CC(Br)CC=C=O | 322 ± 2 | -46 ± 2 |  |

* * *

Reactions of CCC(C)P(=O)(OC)OC

| product | barrier (kJ/mol) | reaction energy (kJ/mol) | kind |
|---|---|---|---|
| CCC(C)=P(O)(OC)OC | 284 ± 3 | +195 ± 3 | [1,3] hydrogen shift |
| CCC1CP1(O)(OC)OC | 321 ± 3 | +258 ± 3 |  |
| COP1(O)(OC)C(C)C1C | 331 ± 3 | +266 ± 3 |  |
| C=C.CC=P(O)(OC)OC | 345 ± 3 | +295 ± 3 | loss of ethylene |
| C=O.CCC(C)[PH](=O)OC | 408 ± 3 | +192 ± 3 | loss of formaldehyde |

* * *

Reactions of CC(C)(C)c1cnco1

| product | barrier (kJ/mol) | reaction energy (kJ/mol) | kind |
|---|---|---|---|
| [C-]#[N+]/C=C(\O)C(C)(C)C | 284 ± 3 | +116 ± 3 |  |
| CC1(C)CC12C=NCO2 | 346 ± 3 | +130 ± 3 |  |
| CC(C)(C)C=C=NC=O | 356 ± 3 | +120 ± 3 |  |
| CC(C)Cc1cnco1 | 539 ± 3 | +6 ± 3 |  |

* * *

Reactions of C=CCC(C)N=[N+]=[N-]

| product | barrier (kJ/mol) | reaction energy (kJ/mol) | kind |
|---|---|---|---|
| C=CCC(C)=N.N#N | 173 ± 9 | -226 ± 2 | loss of nitrogen |
| C=CC/C=N\C.N#N | 176 ± 9 | -171 ± 2 | loss of nitrogen |
| C=CC/C=N/C.N#N | 176 ± 9 | -186 ± 2 | loss of nitrogen |
| C=CC/N=C/C.N#N | 177 ± 9 | -192 ± 2 | loss of nitrogen |
| C[C@H]1C[C@@H]2CN2N=N1 | 192 ± 2 | +62 ± 2 |  |
| C=CCC=C.[N-]=[N+]=N | 196 ± 2 | +91 ± 2 |  |

* * *

Reactions of C=C(Br)N(C)C

| product | barrier (kJ/mol) | reaction energy (kJ/mol) | kind |
|---|---|---|---|
| Br.C#CN(C)C | 149 ± 2 | +153 ± 2 | loss of hydrogen bromide |
| CN(C)[C]CBr | 155 ± 2 | +121 ± 2 | [1,2] shift of a group |
| Br.C=[C-][N+](=C)C | 251 ± 2 | +262 ± 2 | loss of hydrogen bromide |
| [CH2-]/[N+](C)=C(/C)Br | 322 ± 2 | +120 ± 2 | [1,4] hydrogen shift |
| C=C=NC.CBr | 324 ± 2 | +82 ± 2 | loss of bromomethane |
| C=C(C)N(C)Br | 381 ± 2 | +51 ± 2 |  |
| C#CBr.CNC | 486 ± 9 | +191 ± 2 | loss of dimethylamine |

* * *

Reactions of O=C(F)C1=CNC[C@H](Br)[C@H]1S

| product | barrier (kJ/mol) | reaction energy (kJ/mol) | kind |
|---|---|---|---|
| O=C(F)[C@@H]1C=[NH+]C[C@H](Br)[C@H]1[S-] | 181 ± 3 | +157 ± 3 | [1,3] hydrogen shift |
| Br.O=C(F)C1=CNC[C@H]2S[C@@H]12 | 298 ± 3 | +74 ± 3 | loss of hydrogen bromide |
| O=C(F)C1=C[NH2+]C[C-](Br)C1S | 353 ± 3 | +341 ± 3 | hydrogen shift |
| O/C(F)=C1/C=NC[C@H](Br)[C@H]1S | 453 ± 3 | +101 ± 3 | [1,5] hydrogen shift |
| C=N/C=C(/C(=O)F)C(S)CBr | 466 ± 3 | +128 ± 3 |  |

* * *

Reactions of C#CC(C)(C=N)NC=O

| product | barrier (kJ/mol) | reaction energy (kJ/mol) | kind |
|---|---|---|---|
| CC(=C=COC=N)C=N | 199 ± 3 | +60 ± 3 | [3,3] sigmatropic shift |
| C#CC(C)(C=N)/N=C/O | 214 ± 3 | +47 ± 3 | [1,3] hydrogen shift |
| C#C[C@]1(C)C=N[C@H](O)N1 | 264 ± 3 | +27 ± 3 |  |
| C#CC(=C)C=N.N=CO | 268 ± 3 | +114 ± 3 |  |
| C=C1N(C=O)C1(C)C=N | 343 ± 3 | +42 ± 3 |  |
| CC1(C=N)C=COC=N1 | 415 ± 3 | -63 ± 3 |  |

* * *

Reactions of C=C(C)C(=C=CN)[SiH](C)C

| product | barrier (kJ/mol) | reaction energy (kJ/mol) | kind |
|---|---|---|---|
| CC1=C([SiH](C)C)/C(=C\N)C1 | 157 ± 3 | -23 ± 3 | ring closure (ring of 4) |
| C[SiH](C)C1=C(C=N)C1(C)C | 239 ± 3 | +46 ± 3 |  |
| C=C(C)/C=C(\C=N)[SiH](C)C | 317 ± 3 | -58 ± 3 |  |
| C=CC.C[SiH](C)C#CC=N | 320 ± 3 | +84 ± 3 | loss of propene |

* * *

Reactions of C=CCOCC(=O)C(=C)S

| product | barrier (kJ/mol) | reaction energy (kJ/mol) | kind |
|---|---|---|---|
| C=CCOCC1(O)CC1=S | 170 ± 3 | +126 ± 3 |  |
| C=CCOC/C(O)=C1\CS1 | 183 ± 9 | +74 ± 3 |  |
| CC1(S)CC=COCC1=O | 203 ± 3 | -90 ± 3 |  |
| SC1=C2COCC(CO2)C1 | 231 ± 3 | +37 ± 3 |  |
| C=C(S)C1=COCCCO1 | 236 ± 3 | -6 ± 3 |  |
| C=CCOCC(=O)C(C)=S | 252 ± 3 | -4 ± 3 | [1,3] hydrogen shift |

* * *

Reactions of C[C@H](S)[C@@](C)(CO)S/C=N/S

| product | barrier (kJ/mol) | reaction energy (kJ/mol) | kind |
|---|---|---|---|
| C=C(CO)C(C)S.S=CNS | 185 ± 3 | +74 ± 3 |  |
| C[C@@H]1S[C@H](NS)S[C@]1(C)CO | 194 ± 3 | -53 ± 3 |  |
| C[C@H](S)[C@@]1(C)CO[C@@H](NS)S1 | 217 ± 3 | -35 ± 3 |  |
| C[C@H](S)[C@](C)(S)CO/C=N/S | 267 ± 3 | +1 ± 3 |  |
| C/C(=C/O)C(C)S.S/C=N/S | 273 ± 3 | +78 ± 3 |  |